Calculated reactions and barriers (electronic energies, gas phase; products apart, ions in contact; closed-shell steps only)

O=C1NC(=O)[CH:1]([CH2:2][N+:3](=O)[O-])C1=[B-](O)O>>O=C1NC(=O)[C:1]([CH3:2])=C1B(O)O.O=[N:3][O-]
broken C1-H4, C2-N3; formed H4-C2
barrier 217 ± 4 kJ/mol, ΔE = -16 ± 4 kJ/mol

O=C1NC(=O)C([CH2:1][N+:2]([O-])=[O:3])C1=[B-](O)O>>O=C1NC(=O)C([CH2:1][O:3][N:2]=O)C1=[B-](O)O
broken C1-N2; formed C1-O3
barrier 285 ± 4 kJ/mol, ΔE = 30 ± 4 kJ/mol


FC1=CCC(=[CH2:1])C1=[CH2:2]>>FC1=CCC2=C1[CH2:2][CH2:1]2
formed C1-C2
barrier 239 ± 2 kJ/mol, ΔE = 103 ± 2 kJ/mol

C=C1C(F)=C[CH2:3][C:2]1=[CH2:1]>>C=C1C(F)=C[C@H:3]2[CH2:1][C@@H:2]12
broken C3-H4; formed C1-C3, C2-H4
barrier 289 ± 9 kJ/mol, ΔE = 37 ± 2 kJ/mol

C=C1C(=[CH2:2])C(F)=C[CH2:1]1>>C=C1C([CH3:2])=C(F)C=[CH:1]1
broken C1-H3; formed C2-H3
barrier 341 ± 3 kJ/mol, ΔE = -16 ± 2 kJ/mol

C=C1C(F)=C[CH2:2]C1=[CH2:1]>>C=C1C(F)=C[CH:2]=C1[CH3:1]
broken C2-H3; formed C1-H3
barrier 432 ± 9 kJ/mol, ΔE = -6 ± 2 kJ/mol


C[N:1]=C=[C:2](CO)[CH:3](C)[OH:4]>>C[CH:3]=[O:4].C[NH:1]C#[C:2]CO
broken C2-C3, O4-H5; formed N1-H5
barrier 201 ± 3 kJ/mol, ΔE = 130 ± 3 kJ/mol

CC(O)[C:2](=C=[N:1]C)[CH2:3][OH:4]>>CC(O)[C:2]#C[NH:1]C.[CH2:3]=[O:4]
broken C2-C3, O4-H5; formed N1-H5
barrier 202 ± 3 kJ/mol, ΔE = 151 ± 3 kJ/mol

CN=C=[C:1](C(C)O)[CH2:2][OH:3]>>CN=C=[CH:1]C(C)O.[CH2:2]=[O:3]
broken C1-C2, O3-H4; formed C1-H4
barrier 254 ± 3 kJ/mol, ΔE = 90 ± 3 kJ/mol

CN=C=[C:1](CO)[CH:2](C)[OH:3]>>CN=C=[CH:1]CO.C[CH:2]=[O:3]
broken C1-C2, O3-H4; formed C1-H4
barrier 268 ± 3 kJ/mol, ΔE = 69 ± 3 kJ/mol

CN=C=C(CO)[CH:1]([CH3:2])[OH:3]>>CN=C=C(CO)[CH:1]=[O:3].[CH4:2]
broken C1-C2, O3-H4; formed C2-H4
barrier 375 ± 3 kJ/mol, ΔE = 21 ± 3 kJ/mol